Easiest reactions found, calculated (gas phase, electronic energies; relative to separate molecules; ±0.7 kcal/mol)

product, barrier, reaction energy (kcal/mol)

C1=CCC=C1.O=CCCBr
O=C(CCBr)C1C=CCC1	38	-26  (addition)
BrC/C=C\OC1CC=CC1	39	-6  (addition)
O=C[C@@H](CBr)[C@@H]1C=CCC1	44	-20  (addition)
O=C[C@@H](CBr)[C@H]1C=CCC1	49	-20  (addition)
O=CC[C@@H](Br)[C@H]1C=CCC1	52	-21  (addition)
O=CC[C@@H](Br)[C@@H]1C=CCC1	53	-21  (addition)